Isomers by computed energy, kcal/mol (electronic energies, gas phase; best shapes found; machine-learned potential, ±0.6 kcal/mol)

isomer,energy
CCC(=O)C([SiH3])CC,0
CC/C(O)=C(/[SiH3])CC,10
CCC(O)C1([SiH3])CC1,22

isomer,energy
CC1=C(C#N)C(=O)S1,0
C=C1SC(=O)C1C#N,2
N#C[C@]12C[C@H]1SC2=O,11
C=C(S)C(=C=O)C#N,13
C=C1SC(O)=C1C#N,16